Substituent effects on [R]CC=C=O with hydrogen chloride (addition), computed (electronic energies, gas phase; relative to separate molecules; lowest routes found; ±0.6 kcal/mol)

R = formyl: Cl.O=C=CCC=O → O=CCCC(=O)Cl

| R | barrier relative to R = H (kcal/mol) | reaction energy (kcal/mol) |
|---|---|---|
| difluoromethyl | -0.4 | -29.2 |
| chloromethyl | -1.0 | -29.9 |
| methoxymethyl | -4.2 | -30.1 |
| dimethylphosphino | 1.6 | -29.1 |
| methyl | -1.1 | -29.7 |
| formyl | 1.4 | -29.4 |
| H | 0.0 | -30.1 |
| carboxymethyl | 0.5 | -29.2 |
| phenoxy | 7.0 | -28.9 |
| 2-thienyl | -0.8 | -30.0 |
| chloro | 1.6 | -28.8 |
(R = H: 16.2 kcal/mol)